Computed reactions and their energies (gas phase, electronic energies; products apart; from a machine-learned potential, ±0.4 kcal/mol)

reactant: COC/[CH:1]=C\C=C/[CH:2]=O
product: COC[CH2:1]/C=C\C=[C:2]=O
bonds: broken C2–H3; formed C1–H3
reaction energy: -1.0 kcal/mol

reactant: COC/C=[CH:1]\C=C/C=[O:2]
product: COCC=[C:1]=C/C=C\[OH:2]
bonds: broken C1–H3; formed O2–H3
reaction energy: 18.4 kcal/mol

reactant: O=C/C=C\[CH:1]=C/[CH2:2][O:3][CH3:4]
product: O=C/C=C\[CH2:1]C=[CH2:2].[O:3]=[CH2:4]
bonds: broken C2–O3, C4–H5; formed C1–H5
reaction energy: 12.3 kcal/mol

reactant: C[O:3][CH2:2]/C=C\C=[CH:1]/C=O
product: C[O:3][CH:1](C=O)/C=C\C=[CH2:2]
bonds: broken C2–O3; formed C1–O3
reaction energy: 2.3 kcal/mol